Calculated start, saddle point and product (electronic energies, gas phase; from a machine-learned potential, ±0.6 kcal/mol)

C[C@@H]1C=C(Cl)[C@]1(C)Cl → C/C=C\C(Cl)=C(/C)Cl (ring opening)

Reactant (Å):
C -0.28 -1.86 -0.90
C 0.43 -0.65 -0.33
C 0.88 -0.74 1.12
C 0.09 0.27 1.50
Cl -0.21 1.07 2.97
C -0.44 0.58 0.13
C -0.05 1.92 -0.45
Cl -2.20 0.36 -0.02
H -1.05 -2.21 -0.22
H 0.44 -2.67 -1.05
H -0.74 -1.63 -1.85
H 1.23 -0.32 -1.00
H 1.59 -1.37 1.64
H -0.35 1.98 -1.49
H 1.03 2.04 -0.37
H -0.53 2.72 0.10

Transition state (Å), 38.3 kcal/mol above it:
C -0.46 1.72 -0.83
C -1.09 0.44 -0.33
C -1.16 0.08 1.04
C 0.14 -0.12 1.44
Cl 0.80 0.03 3.03
C 0.89 -0.42 0.28
C 0.77 -1.69 -0.52
Cl 2.50 0.25 0.16
H 0.23 2.13 -0.10
H 0.07 1.57 -1.77
H -1.25 2.45 -1.01
H -1.84 0.04 -1.01
H -2.06 -0.15 1.60
H 1.51 -2.41 -0.17
H -0.22 -2.12 -0.38
H 0.95 -1.51 -1.57

Product (Å), at -4.2 kcal/mol:
C -1.01 1.19 -1.07
C -1.66 0.36 -0.01
C -1.05 -0.16 1.06
C 0.37 -0.02 1.39
Cl 0.65 0.64 2.97
C 1.39 -0.40 0.62
C 1.27 -1.08 -0.71
Cl 3.03 -0.16 1.12
H -0.01 1.51 -0.78
H -0.92 0.63 -2.01
H -1.62 2.07 -1.29
H -2.72 0.18 -0.12
H -1.65 -0.69 1.80
H 1.86 -2.00 -0.70
H 0.23 -1.33 -0.91
H 1.65 -0.45 -1.50

Changing bonds at start, saddle and product (Å; atoms numbered as listed): C2–C6 1.58, 2.24, 3.20


O=C1CNOC(=S)C1 → O=C1CC(=S)[NH+]([O-])C1 ([1,2] shift of a group)

Reactant (Å):
O 1.45 1.70 0.88
C 0.64 0.91 0.47
C -0.24 1.17 -0.73
N -1.26 0.13 -0.75
O -0.58 -1.13 -1.00
C 0.22 -1.50 0.03
S 0.94 -2.95 -0.00
C 0.39 -0.45 1.09
H 0.38 1.19 -1.63
H -0.74 2.13 -0.62
H -1.82 0.20 -1.60
H -0.55 -0.38 1.65
H 1.20 -0.73 1.76

Transition state (Å), 29.2 kcal/mol above it:
O 1.20 2.00 0.92
C 0.60 1.05 0.50
C -0.50 1.14 -0.56
N -0.70 -0.25 -0.93
O 0.46 -0.80 -1.52
C -0.10 -1.22 0.01
S -0.79 -2.70 0.29
C 0.77 -0.40 0.93
H -0.20 1.72 -1.42
H -1.42 1.54 -0.12
H -1.56 -0.56 -1.38
H 0.44 -0.51 1.96
H 1.81 -0.70 0.86

Product (Å), at +24.4 kcal/mol:
O 1.15 2.00 0.95
C 0.58 1.04 0.51
C -0.51 1.08 -0.54
N -0.54 -0.32 -1.00
O 0.56 -0.58 -1.78
C -0.25 -1.17 0.17
S -0.98 -2.57 0.41
C 0.77 -0.40 0.96
H -0.27 1.71 -1.39
H -1.46 1.36 -0.09
H -1.41 -0.61 -1.45
H 0.59 -0.50 2.03
H 1.78 -0.74 0.74

Changing bonds at start, saddle and product (Å; atoms numbered as listed): O5–C6 1.35, 1.68, 2.20; N4–C6 2.33, 1.48, 1.47